Addition: 8 computed examples (gas phase, electronic energies; relative to separate molecules; closed-shell steps only; ±3 kJ/mol)

(reaction energy; kJ/mol)
- CSC=S.N/C=C/CBr → CS[C@H](S)[C@H](C=N)CBr: -51
- C=C(S)C(=O)O.C=C1CC1Br → C[C@]1(CC(=S)C(=O)O)C[C@@H]1Br: -149
- CN1NC[SiH2]1.OC/N=N/C=S → CN1NC[SiH]1S/C=N/NCO: -222
- C=C(N)SC.C=CNSNC → CNS/N=C/CC(C)(N)SC: -98
- C=C1CC12NN2.CSN1C=C(C=N)S1 → CSN1C=C(C(N)CC2=CC23NN3)S1: -63
- CC1C=CCC1.OC1=NCC1 → C[C@H]1CC[C@H]([C@]2(O)CC=N2)C1: -66
- C=CN(S)C=C.CC(O)(O)P → C=CN(S)CCOC(C)(O)P: -50
- C=CC=[N+]=[SiH-].CC(=C=O)N=O → CC(=N\O)/C([O-])=C\C=C/[N+]#[SiH]: -174